Easiest reactions found, calculated (gas phase, no zero-point energy; reactants and products apart; closed-shell steps only)

{"reactant": "C[C@@](N)([C@H](F)[SiH3])[C@@H](O)S", "reactions_kcal_mol": [{"product": "C[C@](N)(C=S)[C@H](F)[SiH3].O", "reaction_energy": 13.2, "barrier": 37.7, "error": 0.6, "type": "loss of water"}, {"product": "C[C@](N)(C=O)[C@H](F)[SiH3].S", "reaction_energy": 12.9, "barrier": 48.8, "error": 0.7, "type": "loss of hydrogen sulfide"}, {"product": "C[C@@H](N)[C@H](F)[SiH3].OC=S", "reaction_energy": 12.7, "barrier": 72.2, "error": 0.7}]}

* * *

{"reactant": "CC1=C=CN=C(C)C1O", "reactions_kcal_mol": [{"product": "CC#C/C=N\\C(C)=C/O", "reaction_energy": -16.9, "barrier": 25.0, "error": 0.6, "type": "ring opening"}, {"product": "Cc1ccnc(C)c1O", "reaction_energy": -80.0, "barrier": 32.8, "error": 0.6, "type": "[1,5] hydrogen shift"}, {"product": "CC#CC/N=C(/C)C=O", "reaction_energy": -13.9, "barrier": 44.7, "error": 0.6}, {"product": "CC1=C2C=N[C@@]2(C)[C@H]1O", "reaction_energy": 22.0, "barrier": 49.6, "error": 0.7, "type": "ring closure (ring of 4)"}, {"product": "CC1(C)N=CC#CC1O", "reaction_energy": 11.9, "barrier": 66.1, "error": 0.7, "type": "[1,5] shift of a group"}]}

* * *

{"reactant": "C[C@@H]1O[C@@]1(F)C#N", "reactions_kcal_mol": [{"product": "C=CC(O)(F)C#N", "reaction_energy": -11.0, "barrier": 56.7, "error": 0.5}, {"product": "CC(=O)C(F)C#N", "reaction_energy": -18.2, "barrier": 61.1, "error": 2.1}]}

* * *

{"reactant": "C=C=CC1(C=C)CC1", "reactions_kcal_mol": [{"product": "C=CC=C(C=C)C=C", "reaction_energy": -23.6, "barrier": 51.7, "error": 2.0}, {"product": "C#C/C=C(/C=C)CC", "reaction_energy": -12.3, "barrier": 52.8, "error": 2.0}, {"product": "C=C=C=C(C=C)CC", "reaction_energy": -4.0, "barrier": 55.4, "error": 2.0}, {"product": "C=C1CC=CC12CC2", "reaction_energy": -30.1, "barrier": 110.0, "error": 0.3}]}

* * *

{"reactant": "CC[C@@H](C)[C@H](C)OCN", "reactions_kcal_mol": [{"product": "C=N.CC[C@@H](C)[C@H](C)O", "reaction_energy": 16.7, "barrier": 60.1, "error": 0.6}, {"product": "CCC(C)C(C)=O.CN", "reaction_energy": 2.8, "barrier": 65.7, "error": 0.7, "type": "loss of methylamine"}]}

* * *

{"reactant": "CCCN1CC=CCC1", "reactions_kcal_mol": [{"product": "C=CCCC/N=C/CC", "reaction_energy": 8.9, "barrier": 62.4, "error": 0.6}, {"product": "CCC[NH+]1CC=C[CH-]C1", "reaction_energy": 50.9, "barrier": 64.6, "error": 0.7, "type": "hydrogen shift"}, {"product": "C=CCCC/N=C\\CC", "reaction_energy": 12.3, "barrier": 66.2, "error": 0.7}, {"product": "C1=CCNCC1.C=CC", "reaction_energy": 20.5, "barrier": 71.2, "error": 0.6, "type": "loss of propene"}, {"product": "C=C/C=C\\CNCCC", "reaction_energy": 15.2, "barrier": 86.6, "error": 2.1}]}

* * *

{"reactant": "CO[C@@H]1CNC(=O)[C@H]1C", "reactions_kcal_mol": [{"product": "CO[C@@H]1CN=C(O)[C@H]1C", "reaction_energy": 12.3, "barrier": 51.8, "error": 0.6, "type": "[1,3] hydrogen shift"}, {"product": "CCC(CN=C=O)OC", "reaction_energy": 12.6, "barrier": 103.4, "error": 0.6}]}

* * *

{"reactant": "c1ccc(C2C[CH+]CCC2)cc1", "reactions_kcal_mol": [{"product": "c1ccc([C+]2CCCCC2)cc1", "reaction_energy": -25.7, "barrier": 7.6, "error": 0.5}, {"product": "c1ccc(C2CC[CH+]CC2)cc1", "reaction_energy": 4.2, "barrier": 9.8, "error": 0.5, "type": "[1,2] hydrogen shift"}]}

* * *

{"reactant": "N=C(O)BC#CCS", "reactions_kcal_mol": [{"product": "NC(=O)BC#CCS", "reaction_energy": -9.2, "barrier": 35.1, "error": 0.6, "type": "[1,3] hydrogen shift"}, {"product": "N/C(O)=[BH-]\\C#CC=[SH+]", "reaction_energy": 6.8, "barrier": 53.4, "error": 0.6, "type": "[1,6] hydrogen shift"}, {"product": "B=C=CCS.N=C=O", "reaction_energy": 27.4, "barrier": 54.5, "error": 0.6, "type": "loss of isocyanic acid"}, {"product": "N=C(O)B/C=C1\\CS1", "reaction_energy": -8.2, "barrier": 60.4, "error": 0.6}, {"product": "B=C=CCS.N#CO", "reaction_energy": 52.1, "barrier": 68.7, "error": 0.6}, {"product": "OC1=NC(CS)=CB1", "reaction_energy": -15.6, "barrier": 83.0, "error": 0.6}]}

* * *

{"reactant": "C/C=C(\\N)C(C)(O)OC", "reactions_kcal_mol": [{"product": "C/C=C(\\N)C(C)=O.CO", "reaction_energy": 6.2, "barrier": 40.1, "error": 0.6, "type": "loss of methanol"}, {"product": "C=O.CC/C(N)=C(\\C)O", "reaction_energy": 16.1, "barrier": 51.1, "error": 0.6, "type": "loss of formaldehyde"}, {"product": "CCC(=N)C(C)(O)OC", "reaction_energy": -4.1, "barrier": 73.8, "error": 0.6, "type": "[1,3] hydrogen shift"}, {"product": "C.C/C=C(\\N)C(=O)OC", "reaction_energy": -7.0, "barrier": 87.1, "error": 0.6, "type": "loss of methane"}]}

* * *

{"reactant": "COC(=O)CBr.OOC(O)CS", "reactions_kcal_mol": [{"product": "CO[C@@](O)(CBr)SC[C@H](O)OO", "reaction_energy": 0.5, "barrier": 38.2, "error": 0.8, "type": "addition"}, {"product": "CO.O=C(CBr)OOC(O)CS", "reaction_energy": 5.1, "barrier": 38.6, "error": 0.8}, {"product": "CO.O=C(CBr)SCC(O)OO", "reaction_energy": 7.7, "barrier": 48.6, "error": 0.8}]}

* * *

{"reactant": "C/C=C(\\N)N=S.CC1(C=S)CO1", "reactions_kcal_mol": [{"product": "C=C[C@@](N)(N=S)[C@H](S)[C@@]1(C)CO1", "reaction_energy": -12.0, "barrier": 27.4, "error": 2.2, "type": "addition"}, {"product": "CC/C(N)=N\\SCC1(C=S)CO1", "reaction_energy": -41.1, "barrier": 32.2, "error": 2.2, "type": "addition"}, {"product": "C[C@@H](C[C@]1(C=S)CO1)/C(N)=N\\S", "reaction_energy": -42.8, "barrier": 34.3, "error": 2.2, "type": "addition"}]}